Lowest calculated barriers found (gas phase, no zero-point energy; reactants and products apart; closed-shell steps only; from a machine-learned potential)

COCCN(N)CO
  C=O.COCCNN   Ea = 40.7 ± 0.6 kcal/mol; reaction energy 19.9 ± 0.6 kcal/mol  (loss of formaldehyde)
  COC/C=N\CO.N   Ea = 81.8 ± 0.6 kcal/mol; reaction energy -5.3 ± 0.6 kcal/mol  (loss of ammonia)

CSC1CN=C1Cl
  C=N/C(Cl)=C/SC   Ea = 31.4 ± 0.5 kcal/mol; reaction energy -4.2 ± 0.5 kcal/mol  (ring opening)
  C=S.ClC1=CCN1   Ea = 48.7 ± 0.5 kcal/mol; reaction energy 38.6 ± 0.5 kcal/mol

C=C1CC(C)(CN)O1
  C=C(C)CN.C=C=O   Ea = 49.2 ± 0.6 kcal/mol; reaction energy 13.5 ± 0.6 kcal/mol  (retro-[2+2] cycloaddition)
  C=C1CC(C)(O)CN1   Ea = 54.9 ± 0.6 kcal/mol; reaction energy -19.4 ± 0.6 kcal/mol
  C[C@@]12CN[C@@](C)(C1)O2   Ea = 75.2 ± 0.6 kcal/mol; reaction energy -4.3 ± 0.6 kcal/mol

C=C(C)OCC(C)([SiH3])CN
  C#CC.CC([SiH3])(CN)CO   Ea = 83.1 ± 0.7 kcal/mol; reaction energy 31.9 ± 0.7 kcal/mol
  C=C([SiH3])COC(=C)C.CN   Ea = 83.6 ± 2.1 kcal/mol; reaction energy 24.2 ± 0.7 kcal/mol  (loss of methylamine)
  C=C(C)OCC(C)[SiH2]CN   Ea = 101.6 ± 0.7 kcal/mol; reaction energy -4.0 ± 0.7 kcal/mol
  C=C(C)OCC(C)[SiH3].C=N   Ea = 106.2 ± 0.7 kcal/mol; reaction energy 21.7 ± 0.7 kcal/mol
  C[C@@H]1C[C@H](N)[C@](C)([SiH3])CO1   Ea = 114.1 ± 0.8 kcal/mol; reaction energy -19.2 ± 0.7 kcal/mol

N/N=C(/N)C1=NC1
  N=N/C(N)=C1/CN1   Ea = 28.6 ± 0.6 kcal/mol; reaction energy 12.2 ± 0.5 kcal/mol  ([1,5] hydrogen shift)
  C=N[C]/C(N)=N\N   Ea = 50.2 ± 0.5 kcal/mol; reaction energy 10.9 ± 0.5 kcal/mol  (ring opening)
  N=C(NN)C1=NC1   Ea = 51.4 ± 0.5 kcal/mol; reaction energy 1.9 ± 0.5 kcal/mol  ([1,3] hydrogen shift)
  CN=C=C(N)N=N   Ea = 52.5 ± 0.5 kcal/mol; reaction energy 1.7 ± 0.5 kcal/mol
  N=C=NN.[C]1CN1   Ea = 70.3 ± 0.6 kcal/mol; reaction energy 65.8 ± 0.5 kcal/mol

C=C(C)N(C)P.CC(Cl)=C=CN
  C=C(C/C(=C/N)C(C)Cl)N(C)P   Ea = 24.8 ± 0.8 kcal/mol; reaction energy -38.1 ± 0.8 kcal/mol  (addition)
  C/C(Cl)=C(\C=N)C(C)(C)N(C)P   Ea = 32.5 ± 0.9 kcal/mol; reaction energy -28.4 ± 0.8 kcal/mol  (addition)
  C[C@@H](C[C@](C)(Cl)C#CN)N(C)P   Ea = 35.1 ± 0.9 kcal/mol; reaction energy -12.7 ± 0.8 kcal/mol  (addition)

C/C(Cl)=C/C(C)O
  C=C=CC(C)O.Cl   Ea = 64.2 ± 0.5 kcal/mol; reaction energy 32.7 ± 0.5 kcal/mol  (loss of hydrogen chloride)
  C=C/C=C(/C)Cl.O   Ea = 68.7 ± 0.5 kcal/mol; reaction energy 10.7 ± 0.5 kcal/mol  (loss of water)
  CC=C=C(C)Cl.O   Ea = 74.1 ± 0.5 kcal/mol; reaction energy 26.6 ± 0.5 kcal/mol  (loss of water)
  C[C@@H](Cl)[C@H]1O[C@@H]1C   Ea = 76.3 ± 0.5 kcal/mol; reaction energy 9.7 ± 0.5 kcal/mol
  C[C@@H]1O[C@@H]1[C@@H](C)Cl   Ea = 79.9 ± 0.5 kcal/mol; reaction energy 10.7 ± 0.5 kcal/mol
  C=C(Cl)/C=C/C.O   Ea = 82.4 ± 0.5 kcal/mol; reaction energy 12.0 ± 0.5 kcal/mol  (loss of water)
  C=C(C)Cl.CC=O   Ea = 86.8 ± 0.5 kcal/mol; reaction energy 14.9 ± 0.5 kcal/mol  (loss of acetaldehyde)

C=C(C)/C(=C/CN)SC
  CSC1=C(C)CC1CN   Ea = 39.0 ± 0.6 kcal/mol; reaction energy 3.0 ± 0.6 kcal/mol  (ring closure (ring of 4))
  C.C=C(C)C(=S)/C=C/N   Ea = 65.5 ± 0.6 kcal/mol; reaction energy 3.5 ± 0.6 kcal/mol  (loss of methane)
  C=C(C)/C(=[C-]/C[NH3+])SC   Ea = 65.7 ± 0.6 kcal/mol; reaction energy 63.4 ± 0.7 kcal/mol  ([1,3] hydrogen shift)

C=CONC.CC1=C(O)CC1
  CNO[C@@H](C)[C@]1(C)CCC1=O   Ea = 21.9 ± 0.8 kcal/mol; reaction energy -40.1 ± 0.8 kcal/mol  (addition)
  CNOC(C)OC1=C(C)CC1   Ea = 32.9 ± 0.8 kcal/mol; reaction energy -22.0 ± 0.8 kcal/mol  (addition)
  C=C1CC[C@@]1(O)[C@@H](C)ONC   Ea = 37.4 ± 0.8 kcal/mol; reaction energy -24.0 ± 0.8 kcal/mol  (addition)

C[C@@H]1[C@H](N)[C@H](C)C[C@H]1C
  C[C-]1C[C@@H](C)[C@H](C)[C@@H]1[NH3+]   Ea = 90.6 ± 0.6 kcal/mol; reaction energy 86.5 ± 0.6 kcal/mol  ([1,3] hydrogen shift)

C=NOC(C)O
  C=[NH+][O-].CC=O   Ea = 25.0 ± 0.4 kcal/mol; reaction energy 26.1 ± 0.4 kcal/mol  (loss of acetaldehyde)
  CC=O.CN=O   Ea = 54.4 ± 0.5 kcal/mol; reaction energy 28.0 ± 0.4 kcal/mol  (loss of acetaldehyde)
  C=CO.CN=O   Ea = 64.1 ± 0.4 kcal/mol; reaction energy 37.3 ± 0.4 kcal/mol
  C=CO.C=NO   Ea = 68.9 ± 0.4 kcal/mol; reaction energy 24.4 ± 0.4 kcal/mol

C=CC(C)=C=C(O)CN
  CC1=CC/C1=C(/O)CN   Ea = 41.1 ± 0.7 kcal/mol; reaction energy -7.2 ± 0.6 kcal/mol  (ring closure (ring of 4))
  CC1=C(C(=O)CN)C1C   Ea = 47.0 ± 0.6 kcal/mol; reaction energy 5.4 ± 0.6 kcal/mol
  C=C/C(C)=C\C(=O)CN   Ea = 48.1 ± 0.6 kcal/mol; reaction energy -24.7 ± 0.6 kcal/mol  ([1,3] hydrogen shift)
  C=C/C(C)=C/C(O)=C/N   Ea = 58.9 ± 0.7 kcal/mol; reaction energy -19.5 ± 0.6 kcal/mol  ([1,3] hydrogen shift)
  C=C.CC#CC(=O)CN   Ea = 70.8 ± 0.6 kcal/mol; reaction energy 17.3 ± 0.6 kcal/mol  (loss of ethylene)
  C=CC(C)=C=C=O.CN   Ea = 93.2 ± 0.6 kcal/mol; reaction energy 19.1 ± 0.6 kcal/mol  (loss of methylamine)